Calculated reaction path (gas phase, electronic energies; ±0.7 kcal/mol)

CP(C)CS(=O)(=O)Cl.[Br-] → CP(C)CS(=O)(=O)Br.[Cl-] (substitution at sulfur)

Start (Å)
C -0.64 0.78 0.14
S -2.31 0.74 -0.37
O -2.76 2.03 -0.76
O -2.56 -0.39 -1.20
Cl -3.28 0.35 1.42
P -0.01 -0.87 0.74
C 0.56 -1.55 -0.86
C 1.59 -0.23 1.38
H -0.59 1.53 0.93
H -0.06 1.15 -0.72
H 1.12 -2.47 -0.66
H -0.31 -1.81 -1.47
H 1.19 -0.84 -1.39
H 1.42 0.32 2.30
H 2.23 -1.09 1.61
H 2.09 0.41 0.64
Br 2.11 1.80 -1.74

Saddle point (Å), 21.9 kcal/mol above the start
C -0.49 0.84 0.23
S -1.73 0.94 -1.07
O -2.36 2.20 -1.22
O -2.15 -0.29 -1.64
Cl -3.30 0.47 1.01
P -0.07 -0.90 0.72
C 0.87 -1.46 -0.75
C 1.37 -0.38 1.76
H -0.97 1.33 1.08
H 0.36 1.39 -0.15
H 1.37 -2.39 -0.48
H 0.17 -1.67 -1.57
H 1.60 -0.73 -1.10
H 1.02 0.15 2.64
H 1.90 -1.28 2.09
H 2.07 0.25 1.21
Br 0.09 1.38 -2.76

Product (Å), 9.2 kcal/mol from the start
C -0.59 0.68 -0.18
S -1.81 0.86 -1.43
O -2.07 2.24 -1.67
O -2.87 -0.07 -1.28
Cl -1.80 1.39 2.74
P 0.09 -1.04 -0.01
C 1.76 -0.78 -0.73
C 0.54 -0.95 1.76
H -1.15 0.95 0.76
H 0.16 1.44 -0.38
H 2.37 -1.66 -0.49
H 1.70 -0.69 -1.82
H 2.25 0.10 -0.32
H -0.36 -0.80 2.36
H 1.02 -1.89 2.03
H 1.21 -0.11 1.97
Br -0.68 0.18 -3.30

Changing bonds at start, saddle and product (Å; atoms numbered as listed): S2-Cl5 2.08, 2.64, 4.20; S2-Br17 4.74, 2.52, 2.28